Easiest reactions found, calculated (gas phase, no zero-point energy; reactants and products apart)

reaction, barrier, reaction energy (kcal/mol)
ClCC1C=C1Br -> ClCC=C=CBr | 45.8 ± 2.0 | -18.4 ± 0.4
ClCC1C=C1Br -> ClC1CC=C1Br | 55.9 ± 0.5 | -26.9 ± 0.4
ClCC1C=C1Br -> C=C/C=C(\Cl)Br | 65.4 ± 2.0 | -32.4 ± 0.4
C1=C2NC2CO1.C=C1NC1O -> O[C@H]1N=C1C[C@]12COC[C@H]1N2 | 8.4 ± 0.8 | -79.8 ± 0.8
C1=C2NC2CO1.C=C1NC1O -> C=C(C=O)N[C@H]1OC[C@H]2[NH2+][C-]21 | 12.2 ± 0.8 | -61.6 ± 0.8
C1=C2NC2CO1.C=C1NC1O -> OC1NC12CC1OCC3[C-]1[NH+]32 | 13.6 ± 0.8 | -45.2 ± 0.8
C[C@H](O)N1[C@@H](N)C[C@@H]2C[C@@H]21 -> C1=N[C@H]2C[C@H]2C1.CC=O.N | 37.3 ± 0.7 | 22.8 ± 0.7
C[C@H](O)N1[C@@H](N)C[C@@H]2C[C@@H]21 -> C[C@@H]1C[C@@H]1N(C=N)[C@H](C)O | 100.5 ± 0.7 | 0.4 ± 0.7